Calculated reactions (gas phase, electronic energies; relative to separate molecules)

C#CC(=O)C(C=O)N=C=O
→ O=C=C=CO/C=C/N=C=O: activation energy 1.70 ± 0.03 eV  ([3,3] sigmatropic shift)
→ O=C=C=CC(=O)/N=C\C=O: activation energy 1.73 ± 0.03 eV  ([3,3] sigmatropic shift)
→ O=C=C=CO/C=C\N=C=O: activation energy 1.73 ± 0.03 eV  ([3,3] sigmatropic shift)
→ O=C=C=CC(=O)/N=C/C=O: activation energy 1.74 ± 0.03 eV  ([3,3] sigmatropic shift)
→ C#CC(=O)C1=NC(=O)OC1: activation energy 1.87 ± 0.03 eV
→ C#Cc1oc(=O)[nH]c1C=O: activation energy 2.52 ± 0.03 eV
→ C#CC(=O)c1coc(=O)[nH]1: activation energy 2.56 ± 0.03 eV

* * *

CCC1=C(C=O)N=C=CCO1
→ C=CC1=NC1(C=O)C(=O)CC: activation energy 1.26 ± 0.04 eV  ([3,3] sigmatropic shift)
→ C/C=C1/OCC=C=N/C1=C/O: activation energy 1.57 ± 0.03 eV  ([1,5] hydrogen shift)
→ CCC1OCC#CN=C1C=O: activation energy 2.61 ± 0.04 eV  ([1,5] hydrogen shift)
→ CC[C@@H]1OC=CC2=N[C@@]21C=O: activation energy 2.78 ± 0.03 eV

* * *

Cl/C=C\Cl.S=NC#CS
→ S=[N+]=C=C([S-])C(Cl)CCl: activation energy 0.63 ± 0.09 eV  (addition)

* * *

CC=C=C=C(C)OC
→ C=O.CC#C/C=C/C: activation energy 2.12 ± 0.01 eV  (loss of formaldehyde)
→ C=C(C#CCC)OC: activation energy 2.72 ± 0.01 eV  ([1,5] hydrogen shift)
→ CC=C=C(C)C(C)=O: activation energy 2.76 ± 0.02 eV  ([1,3] shift of a group)
→ C=CC#CC(C)OC: activation energy 3.03 ± 0.01 eV  ([1,5] hydrogen shift)
→ CC#CC#CC.CO: activation energy 3.19 ± 0.01 eV  (loss of methanol)